Calculated reactions, lowest barriers found (electronic energies, gas phase; relative to separate molecules; products apart, ions in contact; closed-shell steps only; from a machine-learned potential)

reactant: Cc1ccc(CC(=N)[O-])cc1
product: Cc1c[c-]c(CC(N)=O)cc1
barrier: 24.4 ± 0.8 kcal/mol
reaction energy: 24.1 ± 0.8 kcal/mol

reactant: Cc1ccc(CC(=N)[O-])cc1
product: N=C=O.[CH2-]c1ccc(C)cc1
barrier: 43.2 ± 0.8 kcal/mol
reaction energy: 27.6 ± 0.8 kcal/mol

reactant: Cc1ccc(CC(=N)[O-])cc1
product: Cc1ccc(C)cc1.N#C[O-]
barrier: 43.5 ± 0.8 kcal/mol
reaction energy: -11.6 ± 0.8 kcal/mol

reactant: Cc1ccc(CC(=N)[O-])cc1
product: Cc1ccc(/C=C(/N)[O-])cc1
barrier: 45.4 ± 0.8 kcal/mol
reaction energy: -0.1 ± 0.8 kcal/mol

reactant: Cc1ccc(CC(=N)[O-])cc1
product: CC1=C[CH-]C2=CC1NC(=O)C2
barrier: 67.4 ± 0.8 kcal/mol
reaction energy: 65.5 ± 0.8 kcal/mol

reactant: Cc1ccc(CC(=N)[O-])cc1
product: CC12C=C[C-](C=C1)CC(=O)N2
barrier: 69.2 ± 0.8 kcal/mol
reaction energy: 62.8 ± 0.8 kcal/mol

reactant: Cc1ccc(CC(=N)[O-])cc1
product: Cc1[c-]cc(CC(N)=O)cc1
barrier: 74.4 ± 0.8 kcal/mol
reaction energy: 32.3 ± 0.8 kcal/mol

---

reactant: CP(C)C(O)Cc1ccncc1
product: C=C1C=CN=CC1.CP(C)C=O
barrier: 59.2 ± 0.8 kcal/mol
reaction energy: 46.9 ± 0.8 kcal/mol

reactant: CP(C)C(O)Cc1ccncc1
product: CP(C)[C@@H]1CC2=CC=NC[C@@H]2O1
barrier: 88.2 ± 0.9 kcal/mol
reaction energy: 23.9 ± 0.8 kcal/mol

reactant: CP(C)C(O)Cc1ccncc1
product: CP(C)C=O.Cc1ccncc1
barrier: 90.4 ± 0.8 kcal/mol
reaction energy: 15.1 ± 0.8 kcal/mol

reactant: CP(C)C(O)Cc1ccncc1
product: CP(C)C(O)CC1=C=CN=CC1
barrier: 111.6 ± 0.9 kcal/mol
reaction energy: 74.8 ± 0.8 kcal/mol

---

reactant: CC1(CO)CO1.O=C(O)OCBr
product: CC1(COC(O)(O)OCBr)CO1
barrier: 36.0 ± 0.8 kcal/mol
reaction energy: 2.8 ± 0.8 kcal/mol

reactant: CC1(CO)CO1.O=C(O)OCBr
product: CC(O)(CO)COC(=O)OCBr
barrier: 44.5 ± 0.8 kcal/mol
reaction energy: -27.2 ± 0.8 kcal/mol

reactant: CC1(CO)CO1.O=C(O)OCBr
product: COC(C)(CO)OC(=O)OCBr
barrier: 48.0 ± 2.2 kcal/mol
reaction energy: -15.4 ± 0.8 kcal/mol

reactant: CC1(CO)CO1.O=C(O)OCBr
product: CC1(COC(=O)OCBr)CO1.O
barrier: 52.1 ± 0.8 kcal/mol
reaction energy: -0.9 ± 0.8 kcal/mol

---

reactant: C=C=CCC(C)=O.C=P
product: CPCC#CCC(C)=O
barrier: 15.8 ± 0.6 kcal/mol
reaction energy: -31.6 ± 0.6 kcal/mol

reactant: C=C=CCC(C)=O.C=P
product: C=C(/C=C/C(C)=O)CP
barrier: 17.8 ± 0.6 kcal/mol
reaction energy: -43.1 ± 0.6 kcal/mol

reactant: C=C=CCC(C)=O.C=P
product: C=PC(=C)CCC(C)=O
barrier: 23.1 ± 0.7 kcal/mol
reaction energy: -42.1 ± 0.6 kcal/mol

reactant: C=C=CCC(C)=O.C=P
product: C=C=CCC(C)OP=C
barrier: 40.5 ± 0.7 kcal/mol
reaction energy: -25.6 ± 0.6 kcal/mol